Calculated reactions and barriers (gas phase, electronic energies; products apart; closed-shell steps only)

C[SiH2][CH:1](C)[CH:2](C)[CH3:3] → C[SiH2]/[C:1](C)=[CH:2]/C.[CH4:3] (loss of methane): broken C1–H4, C2–C3; formed C3–H4; ΔE 16.5 ± 0.5 kcal/mol; Ea = 91.2 ± 2.1 kcal/mol

C[SiH2:1][CH:2](C)[CH:3](C)[CH3:4] → C/[CH:2]=[CH:3]\C.C[SiH2:1][CH3:4] (fragmentation): broken Si1–C2, C3–C4; formed Si1–C4; ΔE 18.1 ± 0.5 kcal/mol; Ea = 98.9 ± 0.5 kcal/mol

CC(C)[CH:2]([SiH2:1]C)[CH3:3] → CC(C)[CH2:2][SiH:1](C)[CH3:3] (rearrangement): broken Si1–H4, C2–C3; formed Si1–C3, C2–H4; ΔE -12.6 ± 0.5 kcal/mol; Ea = 103.0 ± 2.1 kcal/mol

C[SiH2:1][CH:2](C)[CH:3](C)C → C[SiH:1]([CH2:2]C)[CH:3](C)C (rearrangement): broken Si1–H4, C2–C3; formed Si1–C3, C2–H4; ΔE -7.8 ± 0.5 kcal/mol; Ea = 106.9 ± 2.1 kcal/mol

---

[CH+](C1CCC1)[C@@H:1]1[CH2:2][C@H:3]1[CH3:4] → C(/C1CCC1)=[CH:1]\[CH+:3][CH2:2][CH3:4] (rearrangement): broken C1–C2, C3–C4; formed C2–C4; ΔE -4.8 ± 0.4 kcal/mol; Ea = 37.7 ± 0.4 kcal/mol

---

CC(C)/[C:2](=N/[CH2:1]C)[C:3](C)=[S:4] → CC(C)[C@:2]1(/N=[CH:1]\C)[C@H:3](C)[S:4]1 (rearrangement): broken C1–H5; formed C2–S4, C3–H5; ΔE -0.9 ± 0.7 kcal/mol; Ea = 38.9 ± 0.7 kcal/mol

CC/N=[C:1](\[C:2](C)=[S:3])[CH:4](C)C → CC/N=[C:1]1/[C:2](C)([CH:4](C)C)[S:3]1 (rearrangement): broken C1–C4; formed C1–S3, C2–C4; ΔE -0.9 ± 0.7 kcal/mol; Ea = 51.7 ± 0.7 kcal/mol

CC/N=C(\C([CH3:1])=[S:2])C(C)C → CC/N=C(\C(=[CH2:1])[SH:2])C(C)C ([1,3] hydrogen shift): broken C1–H3; formed S2–H3; ΔE 4.0 ± 0.7 kcal/mol; Ea = 59.6 ± 0.7 kcal/mol

---

CC(=O)[O:1][O:2][C:3](=O)[CH2:4]N → CC(=O)[O:1][C:3](=O)[O:2][CH2:4]N (rearrangement): broken O1–O2, C3–C4; formed O1–C3, O2–C4; ΔE -61.4 ± 0.6 kcal/mol; Ea = 22.5 ± 2.1 kcal/mol

NC[C:3](OOC([CH3:1])=[O:2])=[O:4] → NC[C:3]1([OH:4])OOC(=[CH2:1])[O:2]1 (rearrangement): broken C1–H5; formed O2–C3, O4–H5; ΔE 27.1 ± 0.7 kcal/mol; Ea = 64.3 ± 0.6 kcal/mol

---

COC[C:1](OOC(=[O:3])[CH3:4])=[O:2] → COC[C:1]1([OH:2])OOC(=[CH2:4])[O:3]1 (rearrangement): broken C4–H5; formed C1–O3, O2–H5; ΔE 26.9 ± 0.5 kcal/mol; Ea = 64.2 ± 0.4 kcal/mol

---

CC(=O)OOC([CH2:1][SiH3:3])=[O:2] → CC(=O)OOC(=[CH2:1])[O:2][SiH3:3] ([1,3] shift of a group): broken C1–Si3; formed O2–Si3; ΔE 5.3 ± 0.6 kcal/mol; Ea = 36.2 ± 0.6 kcal/mol

CC(=O)O[O:3][C:2](=O)[CH2:1][SiH3:4] → CC(=O)O[O:3][SiH3:4].O=[C:2]=[CH2:1] (loss of ketene): broken C1–Si4, C2–O3; formed O3–Si4; ΔE 19.1 ± 0.6 kcal/mol; Ea = 42.1 ± 0.6 kcal/mol

[SiH3]C[C:1](OOC(=[O:3])[CH3:4])=[O:2] → [SiH3]C[C:1]1([OH:2])OOC(=[CH2:4])[O:3]1 (rearrangement): broken C4–H5; formed C1–O3, O2–H5; ΔE 28.7 ± 0.7 kcal/mol; Ea = 62.9 ± 0.6 kcal/mol

---

CC(=O)OOC(=O)[CH2:1][CH:2]1C[O:3]1 → CC(=O)OOC(=O)/[CH:1]=[CH:2]/C[OH:3] (rearrangement): broken C1–H4, C2–O3; formed O3–H4; ΔE -11.0 ± 0.4 kcal/mol; Ea = 55.6 ± 0.5 kcal/mol

CC(=O)OOC(=O)C[CH:1]1[CH2:2][O:3]1 → CC(=O)OOC(=O)C[C:1]([CH3:2])=[O:3] (rearrangement): broken C1–H4, C2–O3; formed C2–H4; ΔE -27.9 ± 0.4 kcal/mol; Ea = 61.1 ± 2.1 kcal/mol

CC(=O)OOC(=O)C[CH:1]1[CH2:2][O:3]1 → CC(=O)OOC(=O)C[CH2:1][CH:2]=[O:3] (rearrangement): broken C1–O3, C2–H4; formed C1–H4; ΔE -24.2 ± 0.4 kcal/mol; Ea = 63.5 ± 2.1 kcal/mol

CC(=O)OOC([CH2:1]C1CO1)=[O:2] → CC(=O)OO/C(=[CH:1]\C1CO1)[OH:2] ([1,3] hydrogen shift): broken C1–H3; formed O2–H3; ΔE 22.6 ± 0.4 kcal/mol; Ea = 73.3 ± 0.4 kcal/mol

O=C(CC1CO1)OOC(=[O:1])[CH3:2] → O=C(CC1CO1)OOC([OH:1])=[CH2:2] ([1,3] hydrogen shift): broken C2–H3; formed O1–H3; ΔE 27.4 ± 0.5 kcal/mol; Ea = 76.0 ± 0.5 kcal/mol

---

CC(=O)O[O:1][C:2](=O)[CH2:3]C#N → CC(=O)O[OH:1].N#C[CH:3]=[C:2]=O (fragmentation): broken O1–C2, C3–H4; formed O1–H4; ΔE 30.2 ± 0.7 kcal/mol; Ea = 49.1 ± 0.7 kcal/mol

CC(=O)OOC(=[O:1])[CH2:2]C#N → CC(=O)OO/C([OH:1])=[CH:2]\C#N ([1,3] hydrogen shift): broken C2–H3; formed O1–H3; ΔE 16.2 ± 0.7 kcal/mol; Ea = 67.2 ± 0.7 kcal/mol

N#CCC(=O)OOC([CH3:1])=[O:2] → N#CCC(=O)OOC(=[CH2:1])[OH:2] ([1,3] hydrogen shift): broken C1–H3; formed O2–H3; ΔE 24.4 ± 0.7 kcal/mol; Ea = 76.9 ± 0.7 kcal/mol